Lowest calculated barriers found (gas phase, no zero-point energy; products apart; ±3 kJ/mol)

reaction, barrier, reaction energy (kJ/mol)
CC(CF)OS(C)(=O)=O -> C=CCF.CS(=O)(=O)O | 193 | +85
CC(CF)OS(C)(=O)=O -> C/C=C\F.CS(=O)(=O)O | 194 | +72
CC(CF)OS(C)(=O)=O -> CCC(F)OS(C)(=O)=O | 264 | -27
CC(CF)OS(C)(=O)=O -> C=S(=O)(O)OC(C)CF | 291 | +206
CC(CF)OS(C)(=O)=O -> C=C(C)OS(C)(=O)=O.F | 291 | +55
CC(CF)OS(C)(=O)=O -> CC(=O)CF.C[SH](=O)=O | 397 | +108
C[C@](CO)(NN)O[C@H](O)Br -> Br.CC(CO)(NN)OC=O | 74 | -13
C[C@](CO)(NN)O[C@H](O)Br -> CC(O)(CO)NN.O=CBr | 201 | +10